Isomers by computed energy, kcal/mol (gas phase, no zero-point energy; best shapes found; ±0.6 kcal/mol)

CP(C)CNBO  0.0
CP(C)/C=[NH+]/[BH2-]O  40.8
BNC(O)P(C)C  42.4

NC1=C(O)C(=S)NC1  0.0
Nc1c[nH]c(S)c1O  12.0
[NH2+]=C1CN=C([S-])C1O  42.0

Cc1cc[nH]n1  0.0
Cc1ccn[nH]1  0.3
CC(=N)C=C=N  24.3
CC1C=CN=N1  28.7
CC(=N)C1C=N1  44.4

CPC1=CC(=S)OC1(F)Cl  0.0
C/P=C1/CC(=S)OC1(F)Cl  5.2
CPc1cc(SCl)oc1F  8.4
C/P=C1\C=C(S)OC1(F)Cl  9.7
CPC(Cl)(C=C=S)C(=O)F  11.4
F[C@@]1(Cl)OC(S)=C[C@]12CP2  15.3
F[C@@]1(Cl)OC(S)=C[C@@]12CP2  15.6
CPC1=C=C(S)OC1(F)Cl  61.3